Ring opening, calculated reaction energy (gas phase, no zero-point energy; machine-learned potential)

reaction energy in kcal/mol
CC1=NC(N)C(Br)=C=C1>>CC(=C/C#CBr)/N=C/N  -13.9 ± 0.6
C[C@]1(N)N=C[C@H]1OC(=O)Cl>>C/C(N)=N\C=C/OC(=O)Cl  -13.2 ± 0.7
C=C=C(C)C1=C(C)OC1=N>>C=C=C(C)C(=C=N)C(C)=O  -9.6 ± 0.7
N[C@H]1C(=O)[C@@H]1N>>N/C=C(/[O-])C=[NH2+]  -9.7 ± 0.5
CNC1C=C(/C(N)=C(/O)F)C1>>C=C(/C=C/NC)/C(N)=C(/O)F  -10.4 ± 0.8
CO[C@](C)(S)C[C@H]1C=NC1>>C=N/C=C/CC(C)(S)OC  -6.1 ± 0.7
CO[C@](C)(S)C[C@H]1C=NC1>>C=N/C=C\CC(C)(S)OC  -7.5 ± 0.7
COn1[nH]nc(C)n(C)o1>>C/N=C(C)\N=[NH+]/N([O-])OC  +1.8 ± 0.8
O=NC1SC=C1Br>>O=N/C=C(\Br)C=S  -3.4 ± 2.1
OC/C=C\NC1=NNC1>>C=C(N=N)N/C=C\CO  -6.1 ± 0.6
NNC1=C[C@H]2CO[C@@]12N>>NNC1=C(N)OCC=C1  -27.4 ± 0.6
CC1=NC=C(C(C)F)SO1>>CC(=O)/N=C\C(=S)C(C)F  -7.3 ± 0.7
C[C@H]1O[C@@H]2C1=C(F)[C@H]2F>>CC1OC=C1/C(F)=C/F  -28.1 ± 0.6
S=C(Cl)C1=CC2CN12>>S=C(Cl)C1=NCC=C1  -51.0 ± 0.6